Computed reactions and their energies (electronic energies, gas phase; relative to separate molecules; products apart, ions in contact; closed-shell steps only; machine-learned potential)

product, reaction energy (kcal/mol)

Start: C/C=C\ONCC
CC=N.CCC=O	-31.1 ± 0.5

* * *

Start: CO/C(C)=N\C(N)Cl
CO/C(C)=N\C=[NH2+].[Cl-]	-0.1 ± 0.6
C=C(NC(N)Cl)OC	7.8 ± 0.6
C.CC(=O)/N=C(/N)Cl	-10.6 ± 0.6
C=C=NC(N)Cl.CO	36.8 ± 0.6

* * *

Start: CN(N)/C=N/C1NC1(C)C
CC(C)/N=C/N=C/N(C)N	-14.2 ± 0.7

* * *

Start: C[C@@H]1O[C@@H]1O[C@@H](C)CN
CC(=O)COC(C)CN	-17.7 ± 0.6
C=C[C@H](O)O[C@@H](C)CN	-10.0 ± 0.6
CCC(=O)OC(C)CN	-40.5 ± 0.6
C[C-](C[NH3+])O[C@H]1O[C@H]1C	62.5 ± 0.6

* * *

Start: C/N=C/N(C)C(C)CF
CN/C=[N+](/C)[C-](C)CF	43.5 ± 0.6
CC(CF)/N=C/N(C)C	-2.0 ± 0.6

* * *

Start: C#CPC.N#CC1=NC1=N
CPC1=CNC2=NC12C#N	-32.3 ± 0.7
CP=C=CC(=N)C1=NC1=N	-26.6 ± 0.7

* * *

Start: CCSO.N=C1CC1O
CCS(=O)C(=N)CCO	-43.6 ± 0.7

* * *

Start: CCC(ON)C(=N)CS
CC[C@@H](ON)[C@]1(N)CS1	2.9 ± 0.6
CCC(ON)/C(N)=C\S	0.9 ± 0.6
CC[C@@H]1ONN[C@@H]1CS	9.3 ± 0.6

* * *

Start: C=C(C)N(N)OO
C=C(C)N=[NH2+].[O-]O	16.7 ± 2.1

* * *

Start: C=C1CC(=N)N=CN1
C=C(C)N/C=N\C#N	14.7 ± 0.6
C=C1CC(N)=NC=N1	-1.4 ± 0.6
C=C1C=C([NH-])NC=[NH+]1	24.3 ± 0.6
C=C=C.N=C=NC=N	64.6 ± 0.6

* * *

Start: C[Si@@H]1[C@@H]2C=N[C@@]1(C)O2
CC1=NC=CO[SiH]1C	-48.8 ± 0.6
CC1=NC=C[SiH](C)O1	-64.3 ± 0.6

* * *

Start: C#CC#CC(O)S
C#CC#CC=S.O	8.9 ± 0.5
C#CC#CC=O.S	11.9 ± 0.5
C#CC#C.OC=S	9.7 ± 0.5
C=C=C=C1SC1O	-2.8 ± 0.5
C#C/C=C1/SC1O	-10.7 ± 0.5